Easiest reactions found, calculated (gas phase, no zero-point energy; reactants and products apart; from a machine-learned potential)

reactant: ClC=C=C1CN1.O=C1[C@H]2CS[C@@H]12
product: O=C1[C@H]2CS[C@H]2/C(=C/Cl)[C@]12CN2
reaction energy: -99.8 ± 0.8 kcal/mol
barrier: 27.4 ± 2.2 kcal/mol

* * *

reactant: C=C1[C@]2(C)O[C@]12F
product: C=C=C(C)C(=O)F
reaction energy: -76.0 ± 0.5 kcal/mol
barrier: 6.9 ± 0.5 kcal/mol

reactant: C=C1[C@]2(C)O[C@]12F
product: C=C=C(F)C(C)=O
reaction energy: -56.1 ± 0.5 kcal/mol
barrier: 20.1 ± 0.5 kcal/mol

* * *

reactant: C=NC(C)(SC)SC
product: C/N=C(/C)SC.C=S
reaction energy: 19.0 ± 0.6 kcal/mol
barrier: 38.5 ± 0.6 kcal/mol

reactant: C=NC(C)(SC)SC
product: C=NC(C)(C)SSC
reaction energy: -10.4 ± 0.6 kcal/mol
barrier: 68.4 ± 0.6 kcal/mol

reactant: C=NC(C)(SC)SC
product: CSC1(C)NCCS1
reaction energy: -17.8 ± 0.6 kcal/mol
barrier: 79.7 ± 0.6 kcal/mol